Computed reactions and their energies (gas phase, no zero-point energy; products apart; ±2 kJ/mol)

reaction, reaction energy (kJ/mol)
BSCC=S >> [BH2-]1SCC=[S+]1  -20
BSCC=S >> B1SCCS1  -205
BSCC=S >> S=C1BSC1.[H][H]  93
BSCC=S >> BS/C=C/S  -2
BSCC=S >> BSC1CS1  -2
OC([SiH3])=C=C1CCC1Br >> O=C([SiH3])/C=C1\CCC1Br  -74
OC([SiH3])=C=C1CCC1Br >> O=C([SiH3])C#CCCCBr  -35
OC([SiH3])=C=C1CCC1Br >> CCC(Br)C#CC(=O)[SiH3]  -26
OC([SiH3])=C=C1CCC1Br >> O/C([SiH3])=C/C1=C(Br)CC1  -60
OC([SiH3])=C=C1CCC1Br >> O/C([SiH3])=C\C1=C(Br)CC1  -67